Calculated relative energies of isomers, kcal/mol (electronic energies, gas phase; best shapes found; ±0.6 kcal/mol)

CC(=O)NCC[C@H](F)[C@H](C)Br  0
C[C@@H]1NCC[C@](F)([C@H](C)Br)O1  10
C[C@H](Br)/C(F)=C\CN[C@@H](C)O  34
C=CO[C@](F)(CCN)[C@H](C)Br  34
C[C@@H]1[NH2+]C[CH-][C@](F)([C@H](C)Br)O1  74

CCC(=S)CCC=N  0
CC[C@@]12CC[C@@H](N1)S2  0
CCC1=[NH+]C([S-])CC1  4

CNCNC(C)=O  0
CNC/N=C(/C)O  10
C=C(O)NCNC  24
C=C([O-])[NH2+]CNC  44

CC1(C)CCC(F)CC1  0
CC1(C)CCC(C)(F)C1  2
C[C@@H]1CC(C)(C)C[C@@H]1F  4
C=C(C)CC(C)(F)CC  18